Isomers by computed energy, kcal/mol (gas phase, electronic energies; best shapes found; ±0.3 kcal/mol)

C=CN[SiH2]Br  0.0
C=C(N)[SiH2]Br  14.3
CC(=N)[SiH2]Br  14.5
C/C(N)=[SiH]\Br  35.9
NC(=[SiH2])CBr  67.8
[CH-]=C([NH3+])[SiH2]Br  76.8